Calculated barriers (gas phase, no zero-point energy; closed-shell steps only)

reaction, barrier (kcal/mol)
C=C(CCCl)SCN>>C=N.CC(=S)CCCl,36.1 ± 0.6
C=C(CCCl)SCN>>C=C(S)CCCl.C=N,43.5 ± 0.6
C=C(CCCl)SCN>>C=CC(=C)SCN.Cl,62.5 ± 0.6
C=C(CCCl)SCN>>ClCCC1CNCS1,65.2 ± 0.6
C#CCC(Cl)CCCOC>>C#C/C=C/CCCOC.Cl,58.4 ± 0.7
C#CCC(Cl)CCCOC>>C#CC/C=C\CCOC.Cl,63.2 ± 0.7
C#CCC(Cl)CCCOC>>C=C=C.COCC/C=C/Cl,63.8 ± 0.7
C#CCC(Cl)CCCOC>>C#CCC(Cl)CC=C.CO,73.6 ± 0.7
C#CCC(Cl)CCCOC>>COCCCC1C/C1=C/Cl,75.0 ± 0.7
C#CCC(Cl)CCCOC>>C.C#CCC(Cl)CCC=O,90.7 ± 2.1
C=C(C)C1(C)COC1=N>>CC(C)=C(C)COC#N,51.4 ± 0.6
C=C(C)C1(C)COC1=N>>C=C(C)C(C)=C=N.C=O,63.9 ± 0.6
C=C(C)C1(C)COC1=N>>C=C1C[C@@]2(N)OC[C@@]12C,67.1 ± 0.7
C=C(C)C1(C)COC1=N>>C=C(C)C(C)(C#N)CO,67.7 ± 0.6
C=C(C)C1(C)COC1=N>>C=C(C)C(C)COC#N,87.3 ± 0.7